Computed reactions, easiest found (electronic energies, gas phase; products apart; closed-shell steps only)

{"reactant": "CO[C@@]1(F)C[C@H]1Br", "reactions_kcal_mol": [{"product": "C=C(OC)C(F)Br", "barrier": 64.4, "reaction_energy": -8.3, "error": 2.1}, {"product": "CO/C(=C\\Br)CF", "barrier": 66.4, "reaction_energy": -2.9, "error": 2.1}, {"product": "COC1=CC1Br.F", "barrier": 67.2, "reaction_energy": 32.6, "error": 0.5, "type": "loss of hydrogen fluoride"}, {"product": "COC(F)/C=C/Br", "barrier": 69.0, "reaction_energy": -10.5, "error": 0.5}, {"product": "COC1=C(Br)C1.F", "barrier": 69.3, "reaction_energy": 41.8, "error": 0.5, "type": "loss of hydrogen fluoride"}, {"product": "CO/C(F)=C(/C)Br", "barrier": 74.4, "reaction_energy": -9.4, "error": 0.5}, {"product": "Br.COC1(F)C=C1", "barrier": 77.8, "reaction_energy": 36.4, "error": 0.5, "type": "loss of hydrogen bromide"}, {"product": "CO[C@]1(Br)C[C@@H]1F", "barrier": 78.0, "reaction_energy": 5.3, "error": 0.5}]}